Calculated barriers (gas phase, electronic energies; relative to separate molecules; closed-shell steps only)

CC1=C(S)SC(=O)C1

| product | barrier (kcal/mol) | kind |
|---|---|---|
| CC(C=C=O)C(=S)S | 54.4 ± 0.6 |  |
| C=C1CC(=O)SC1=S.[H][H] | 54.6 ± 0.6 | loss of hydrogen |
| C/C(=C/C=O)C(=S)S | 54.9 ± 0.6 |  |
| CC1=C([S-])[SH+]C(=O)C1 | 55.4 ± 0.6 | [1,3] hydrogen shift |
| CC(C=C=O)=C(S)S | 59.4 ± 0.6 |  |
| Cc1cc(O)sc1S | 70.5 ± 0.6 | [1,3] hydrogen shift |

C=C(O)C(CCN)C(=O)O

| product | barrier (kcal/mol) | kind |
|---|---|---|
| C=C(O)C1CCNC1=O.O | 45.7 ± 0.7 | loss of water |
| C[C@@]1(O)NCC[C@H]1C(=O)O | 55.7 ± 0.7 |  |
| CC(=O)C(CCN)C(=O)O | 62.0 ± 0.7 | [1,3] hydrogen shift |
| C=CC(C(=C)O)C(=O)O.N | 70.6 ± 0.7 | loss of ammonia |
| C=C(O)CCCN.O=C=O | 77.1 ± 0.7 | loss of carbon dioxide |
| C=C=O.NCCCC(=O)O | 96.1 ± 0.7 | loss of ketene |
| NCCC1=C(O)COC1O | 100.3 ± 2.1 |  |

CS/C(=C\Cl)CC=S

| product | barrier (kcal/mol) | kind |
|---|---|---|
| CSC1=CCSC1Cl | 44.9 ± 0.6 |  |
| CSC(=C\Cl)/C=C/S | 54.8 ± 0.6 | [1,3] hydrogen shift |
| CS[C@@H]1C=CS[C@@H]1Cl | 57.2 ± 0.6 |  |
| CS/C(=C\C=S)CCl | 64.4 ± 0.6 | [1,3] hydrogen shift |
| C=CS.CSC#CCl | 67.5 ± 0.6 |  |
| C[C@@H]1CC(=S)[C@H](Cl)S1 | 74.3 ± 2.1 |  |

CO/C(Br)=C\F.Nc1cc(=O)so1

| product | barrier (kcal/mol) | kind |
|---|---|---|
| CO[C@@H](Br)[C@@H](F)[C@H]1C(=N)OSC1=O | 36.5 ± 0.9 | addition |

CNNC#CN.S=C1C=C(Br)N1

| product | barrier (kcal/mol) | kind |
|---|---|---|
| CNNC(=C=N)[C@@H]1C(=S)N[C@H]1Br | 23.3 ± 0.8 | addition |
| CNNC#CNSC1=CC(Br)N1 | 58.6 ± 0.8 | addition |

SCCNC(Br)CCl

| product | barrier (kcal/mol) | kind |
|---|---|---|
| Br.SCCN/C=C\Cl | 28.1 ± 0.6 | loss of hydrogen bromide |
| C=C(Br)NCCS.Cl | 70.8 ± 0.6 | loss of hydrogen chloride |
| C=CNC(Br)CCl.S | 80.5 ± 0.6 | loss of hydrogen sulfide |

C/N=C(\Br)NO.CC(=S)/C=N/Cl

| product | barrier (kcal/mol) | kind |
|---|---|---|
| CN(/C(Br)=N\O)C(C)(S)/C=N/Cl | 26.5 ± 0.8 | addition |
| CC(=S)C(NCl)N(C)/C(Br)=N\O | 29.7 ± 0.9 | addition |
| C=NC(Br)(NO)N(Cl)CC(C)=S | 43.5 ± 0.8 | addition |
| C/N=C(\Br)NOSC(C)/C=N/Cl | 45.4 ± 0.9 | addition |

C/C(=N\O)C(=S)Br

| product | barrier (kcal/mol) | kind |
|---|---|---|
| Br.CC(=C=S)N=O | 49.5 ± 0.5 | loss of hydrogen bromide |
| C/C([NH+]=O)=C(/[S-])Br | 54.4 ± 0.5 | [1,2] hydrogen shift |
| C[C]N(O)C(=S)Br | 65.4 ± 0.5 | [1,2] shift of a group |

C[C@@H]1CCN(N)[C@@H]1O

| product | barrier (kcal/mol) | kind |
|---|---|---|
| CC(C=O)CCNN | 37.4 ± 0.6 |  |
| CCCCN(N)C=O | 82.4 ± 0.6 |  |

COCC(=O)C=S

| product | barrier (kcal/mol) | kind |
|---|---|---|
| [O-]C1=C[SH+]COC1 | 56.5 ± 0.5 |  |
| COC1SCC1=O | 58.2 ± 0.5 |  |
| COCC(O)=C=S | 67.7 ± 2.1 | [1,3] hydrogen shift |
| CO/C=C(/O)C=S | 68.6 ± 0.5 | [1,3] hydrogen shift |
| CO/C=C(\O)C=S | 78.8 ± 0.5 | [1,3] hydrogen shift |
| C.O=CC(=O)C=S | 89.9 ± 2.1 | loss of methane |

C1=NCN[SiH2]1.CC(C=O)NO

| product | barrier (kcal/mol) | kind |
|---|---|---|
| C=NCN[SiH2]ONC(C)C=O | 32.5 ± 0.8 |  |
| C[C@@H](CO[C@@H]1N=CN[SiH2]1)NO | 33.2 ± 0.8 | addition |
| C[C@@H](NO)[C@@H](O)[C@@H]1N=CN[SiH2]1 | 34.7 ± 0.8 | addition |
| C[C@@H](NO)[C@@H](O)[C@H]1N=CN[SiH2]1 | 37.9 ± 0.8 | addition |

CO[C@@H](Br)[C@@H]1OC[C@@H]1C

| product | barrier (kcal/mol) | kind |
|---|---|---|
| CO[C@@H]1OC[C@H](C)[C@@H]1Br | 42.1 ± 0.7 |  |
| Br.CO/C=C1/OCC1C | 42.3 ± 0.7 | loss of hydrogen bromide |
| C=CC.COC(Br)C=O | 64.4 ± 0.7 | retro-[2+2] cycloaddition |
| C/C=C\C(Br)OC.C=O | 69.9 ± 0.6 | retro-[2+2] cycloaddition |
| CBr.C[C@H]1CO[C@H]1C=O | 71.3 ± 0.7 | loss of bromomethane |
| CO/C(Br)=C\C(C)CO | 73.1 ± 0.7 |  |
| CO[C@H]1[C@@H](C)CO[C@@H]1Br | 87.5 ± 0.6 |  |